Easiest reactions found, calculated (electronic energies, gas phase; products apart; ±3 kJ/mol)

**CN/C=C(\C)SC(O)CN**
* CNCC(C)=S.NCC=O, barrier 170 kJ/mol, ΔE = 67 kJ/mol
* CN.CN/C=C(\C)SC=O, barrier 393 kJ/mol, ΔE = 44 kJ/mol